Computed reactions, easiest found (electronic energies, gas phase; products apart; closed-shell steps only)

# CC(N)C(C)(C)CF
1. C=CC(C)(C)CF.N; barrier 305 ± 2 kJ/mol, reaction energy +67 ± 2 kJ/mol  (loss of ammonia)
2. C.CC(C)(C=N)CF; barrier 359 ± 9 kJ/mol, reaction energy +61 ± 2 kJ/mol  (loss of methane)
3. CC(C)CF.CC=N; barrier 426 ± 3 kJ/mol, reaction energy +75 ± 2 kJ/mol
4. C=CN.CC(C)CF; barrier 447 ± 2 kJ/mol, reaction energy +88 ± 2 kJ/mol